Calculated reactions, lowest barriers found (gas phase, no zero-point energy; reactants and products apart; closed-shell steps only; from a machine-learned potential)

**FC(F)(F)OC1C=C1**
1. FC1C=C1.O=C(F)F; Ea = 159 ± 2 kJ/mol; energy change +45 ± 2 kJ/mol

**BCC#N.CPC(C)C**
1. BCPC(C)C.CC#N; Ea = 144 ± 3 kJ/mol; energy change -9 ± 3 kJ/mol
2. BCC(=N)CC(C)PC; Ea = 383 ± 3 kJ/mol; energy change -22 ± 3 kJ/mol  (addition)
3. BCC(=N)C(C)(C)PC; Ea = 384 ± 3 kJ/mol; energy change -20 ± 3 kJ/mol  (addition)

**N#CCC1=CC1CN**
1. C=N.N#CCC1C=C1; Ea = 228 ± 2 kJ/mol; energy change +98 ± 2 kJ/mol
2. N#CC[C@@]12C[C@@H]1CN2; Ea = 229 ± 9 kJ/mol; energy change -64 ± 2 kJ/mol
3. N#C/C=C\C=C\CN; Ea = 270 ± 2 kJ/mol; energy change -156 ± 2 kJ/mol

**CSCSCCC(C)=O**
1. CC(=O)CC=S.CSC; Ea = 287 ± 9 kJ/mol; energy change +97 ± 3 kJ/mol
2. CSCSC/C=C(/C)O; Ea = 294 ± 3 kJ/mol; energy change +28 ± 3 kJ/mol  ([1,3] hydrogen shift)
3. C=S.CSCCC(C)=O; Ea = 303 ± 3 kJ/mol; energy change +112 ± 3 kJ/mol
4. CS[C@@H]1SCC[C@]1(C)O; Ea = 312 ± 3 kJ/mol; energy change -34 ± 3 kJ/mol
5. CCSSCCC(C)=O; Ea = 355 ± 3 kJ/mol; energy change -37 ± 3 kJ/mol
6. C=C=O.CCSCSC; Ea = 383 ± 3 kJ/mol; energy change +115 ± 3 kJ/mol  (loss of ketene)
7. CCSC(SC)C(C)=O; Ea = 385 ± 3 kJ/mol; energy change -1 ± 3 kJ/mol

**FC(F)(F)c1ccc(CSCCCl)cc1**
1. C=CSCc1ccc(C(F)(F)F)cc1.Cl; Ea = 260 ± 4 kJ/mol; energy change +80 ± 4 kJ/mol  (loss of hydrogen chloride)
2. FC(F)(F)C1=CCC(CSCCCl)=C=C1; Ea = 485 ± 4 kJ/mol; energy change +316 ± 5 kJ/mol  ([1,5] hydrogen shift)
3. FC(F)(F)C1=C[C@H]2[C@H](C=C1)CSC[C@@H]2Cl; Ea = 491 ± 4 kJ/mol; energy change +72 ± 4 kJ/mol

**C/C=C(/Cl)C(O)SC**
1. C=S.CC/C(Cl)=C/O; Ea = 166 ± 2 kJ/mol; energy change +92 ± 2 kJ/mol
2. C/C=C(/Cl)C=O.CS; Ea = 200 ± 2 kJ/mol; energy change +60 ± 2 kJ/mol  (loss of methanethiol)

**NC1=C(O)CC1**
1. C=C(N)C(=C)O; Ea = 142 ± 2 kJ/mol; energy change -42 ± 2 kJ/mol  (ring opening)
2. NC1CCC1=O; Ea = 253 ± 2 kJ/mol; energy change -49 ± 2 kJ/mol
3. N=C1CCC1=O.[H][H]; Ea = 292 ± 2 kJ/mol; energy change +83 ± 2 kJ/mol  (loss of hydrogen)
4. CCC(N)=C=O; Ea = 319 ± 2 kJ/mol; energy change -21 ± 2 kJ/mol
5. CCC(O)=C=N; Ea = 391 ± 2 kJ/mol; energy change +27 ± 2 kJ/mol

**CC/C(=N\CS)ON**
1. CC/C(=[NH+]\C[S-])ON; Ea = 145 ± 2 kJ/mol; energy change +90 ± 2 kJ/mol  ([1,3] hydrogen shift)